Easiest calculated reactions found for O=C=NC[SiH3], by partner (gas phase, no zero-point energy; relative to separate molecules; machine-learned potential, ±0.5 kcal/mol)

- formic acid → O=CO/C(O)=N/C[SiH3] (barrier 20 kcal/mol, reaction energy 4 kcal/mol)
- hydrogen fluoride → O=C(F)NC[SiH3] (barrier 30 kcal/mol, reaction energy -17 kcal/mol)
- water → O=C(O)NC[SiH3] (barrier 35 kcal/mol, reaction energy -23 kcal/mol)
- isoprene → C=C(C)CCC(=O)/N=C\[SiH3] (barrier 36 kcal/mol, reaction energy -9 kcal/mol)
- furan → O=C=NC[SiH2]C1C=CCO1 (barrier 36 kcal/mol, reaction energy -6 kcal/mol)
- hydrogen cyanide → N=CC(=O)/N=C\[SiH3] (barrier 43 kcal/mol, reaction energy 7 kcal/mol)